Calculated reactions (gas phase, no zero-point energy; closed-shell steps only; machine-learned potential)

C/C(=C\C[C:1](C)([CH3:2])[Cl:3])C(C)O → C/C(=C\C[C:1](C)=[CH2:2])C(C)O.[ClH:3] (loss of hydrogen chloride): broken C1–Cl3, C2–H4; formed Cl3–H4; Ea = 2.20 ± 0.03 eV

CC(O)/[C:1](C)=C/[CH2:2][C:3](C)(Cl)[CH3:4] → C[C:3](Cl)=[CH2:4].C[C@H](O)[C@H:1](C)C=[CH2:2] (fragmentation): broken C2–C3, C4–H5; formed C1–H5; Ea = 2.88 ± 0.03 eV

CC(C)(Cl)C/C=[C:1](\C)[CH:2](C)[OH:3] → CC(C)(Cl)C/C=[CH:1]\C.C[CH:2]=[O:3] (loss of acetaldehyde): broken C1–C2, O3–H4; formed C1–H4; Ea = 3.73 ± 0.03 eV

C/C(=C\CC(C)(C)Cl)[CH:1]([CH3:2])[OH:3] → C/C(=C\CC(C)(C)Cl)[CH:1]=[O:3].[CH4:2] (loss of methane): broken C1–C2, O3–H4; formed C2–H4; Ea = 3.81 ± 0.03 eV

CC[C@:1](C(=O)[C@H](C)SC)([OH:2])[SiH3:3] → CC[C@H:1](C(=O)[C@H](C)SC)[SiH2:3][OH:2] (rearrangement): broken C1–O2, Si3–H4; formed C1–H4, O2–Si3; Ea = 2.61 ± 0.03 eV

CC[C@@]([SiH3])([OH:1])[C:2]([C@H](C)SC)=[O:3] → CC[C@@]1([SiH3])[O:1][C@@:2]1([C@H](C)SC)[OH:3] (rearrangement): broken O1–H4; formed O1–C2, O3–H4; Ea = 2.67 ± 0.03 eV

CC[C@](O)([SiH3])C(=[O:1])[C@H:2](C)SC → CCC(O)([SiH3])/C([OH:1])=[C:2](\C)SC ([1,3] hydrogen shift): broken C2–H3; formed O1–H3; Ea = 3.18 ± 0.03 eV

CC[C@](O)([SiH3])C(=O)[C@H:1]([CH3:2])[S:3]C → CCC(O)([SiH3])C(=O)[CH:1]=[CH2:2].C[SH:3] (loss of methanethiol): broken C1–S3, C2–H4; formed S3–H4; Ea = 3.27 ± 0.09 eV

CC[C@](O)([SiH3])[C:1](=O)[C@@H:2](SC)[CH3:3] → CCC(O)([SiH3])[CH:1]=O.CS[CH:2]=[CH2:3] (fragmentation): broken C1–C2, C3–H4; formed C1–H4; Ea = 3.95 ± 0.03 eV

C[P:3]([N:2]1C=CN[CH:1]=C1)[CH3:4] → C1=C[N:2]=C[CH2:1]N1.C[P:3]=[CH2:4] (fragmentation): broken N2–P3, C4–H5; formed C1–H5; Ea = 2.40 ± 0.03 eV

CP(C)N1C=CN[CH:1]=[CH:2]1 → CP(C)N1C=CN[C:1][CH2:2]1 ([1,2] hydrogen shift): broken C1–H3; formed C2–H3; Ea = 2.51 ± 0.04 eV

CP(C)N1C=C[NH:2][CH:1]=C1 → CP(C)[N+]1=C[CH2:1][N:2]=C[CH-]1 ([1,2] hydrogen shift): broken N2–H3; formed C1–H3; Ea = 3.27 ± 0.10 eV

CP(C)N1[CH:1]=C[NH:4][CH:3]=[CH:2]1 → CP(C)N1[C@H:1]2C=[N:4][CH2:3][C@@H:2]12 (rearrangement): broken N4–H5; formed C1–C2, C3–H5; Ea = 3.46 ± 0.09 eV

CP(C)[N:1]1C=C[NH:4][CH:3]=[CH:2]1 → CP(C)/[N:1]=C/C=[NH:4].[CH:2]#[CH:3] (retro-[4+2] cycloaddition): broken N1–C2, C3–N4; Ea = 3.47 ± 0.03 eV

C[C:3](C)([N:2]1C=CN[CH:1]=C1)[CH3:4] → C1=C[N:2]=C[CH2:1]N1.C[C:3](C)=[CH2:4] (fragmentation): broken N2–C3, C4–H5; formed C1–H5; Ea = 2.43 ± 0.03 eV

CC(C)(C)N1C=CN[CH:2]=[CH:1]1 → CC(C)(C)N1C=CN[CH2:2][C:1]1 ([1,2] hydrogen shift): broken C1–H3; formed C2–H3; Ea = 2.48 ± 0.04 eV

CC(C)(C)[N:1]1C=C[NH:4][CH:3]=[CH:2]1 → CC(C)(C)/[N:1]=C/C=[NH:4].[CH:2]#[CH:3] (retro-[4+2] cycloaddition): broken N1–C2, C3–N4; Ea = 3.40 ± 0.03 eV

FC(F)N1[CH:2]=[CH:1][NH:4]C=[CH:3]1 → FC(F)N1[C@@H:2]2[CH2:1][N:4]=C[C@H:3]12 (rearrangement): broken N4–H5; formed C1–H5, C2–C3; Ea = 3.25 ± 0.03 eV

FC(F)N1C=C[NH:2][CH:1]=C1 → FC(F)[N+]1=C[CH2:1][N:2]=C[CH-]1 ([1,2] hydrogen shift): broken N2–H3; formed C1–H3; Ea = 3.31 ± 0.09 eV

C([CH2:3][N:1]1C=CN[CH:2]=C1)#[CH:4] → C(=[CH2:3])=[CH:4][CH:2]1C=[N:1]C=CN1 ([3,3] sigmatropic shift): broken N1–C3; formed C2–C4; Ea = 1.40 ± 0.03 eV

C#CCN1C=C[NH:2][CH:1]=C1 → C#CC[N+]1=C[CH2:1][N:2]=C[CH-]1 ([1,2] hydrogen shift): broken N2–H3; formed C1–H3; Ea = 3.26 ± 0.09 eV